[1,5] hydrogen shift: 6 computed examples (gas phase, no zero-point energy; closed-shell steps only; machine-learned potential)

barrier in kcal/mol
C/C=C\N=S → C=C/C=N\S: 20 ± 2
C/C(N)=C(/C#N)CF → CC(=N)C(=C=N)CF: 51 ± 1
C/C=C(S)/C(C=S)=N/C → C=C/C(S)=C(/C=S)NC: 66 ± 1
C=C(C)/C(=C/C)ON → C=CC(ON)=C(C)C: 73 ± 1
CC(=C=C=O)C(=O)Cl → C=C(C#CO)C(=O)Cl: 79 ± 1
N=C(OCO)/C(F)=C/O → N/C(OCO)=C(\F)C=O: 82 ± 1